Calculated reactions (gas phase, no zero-point energy; relative to the pair in contact; products in contact; machine-learned potential)

reactant: O=[C:1]=NCc1ccc(C(F)(F)F)cc1.[C-]#[N:2]
product: [C-]#[N+:2]/[C:1]([O-])=N\Cc1ccc(C(F)(F)F)cc1
bonds: formed C1-N2
barrier: 31 ± 5 kJ/mol
reaction energy: 19 ± 5 kJ/mol

reactant: N#[C-:2].O=C=N[CH2:1]c1ccc(C(F)(F)F)cc1
product: N#[CH:2].O=[C-]/N=[CH:1]\c1ccc(C(F)(F)F)cc1
bonds: broken C1-H3; formed H3-C2
barrier: 64 ± 5 kJ/mol
reaction energy: 42 ± 5 kJ/mol

reactant: N#[C-:2].O=C=NC[c:1]1ccc(C(F)(F)F)cc1
product: N#[C:2][C:1]1(CN=C=O)C=C[C-](C(F)(F)F)C=C1
bonds: formed C1-C2
barrier: 99 ± 5 kJ/mol
reaction energy: 45 ± 5 kJ/mol

reactant: O=[C:1]=NCCl.[C-]#[N:2]
product: [C-]#[N+:2]/[C:1]([O-])=N\CCl
bonds: formed C1-N2
barrier: 12 ± 2 kJ/mol
reaction energy: -2 ± 2 kJ/mol

reactant: CN(C)CN=[C:1]=O.N#[C-:2]
product: CN(C)C/N=[C:1](/[O-])[C:2]#N
bonds: formed C1-C2
barrier: 7 ± 3 kJ/mol
reaction energy: -41 ± 3 kJ/mol

reactant: C[N:2](CN=[C:1]=O)[CH3:3].N#[C-:4]
product: C[N:2](C/N=[C:1](/[O-])[CH3:3])[C:4]#N
bonds: broken N2-C3; formed C1-C3, N2-C4
barrier: 372 ± 3 kJ/mol
reaction energy: -20 ± 3 kJ/mol

reactant: CN=[C:1]=O.N#[C-:2]
product: C/N=[C:1](/[O-])[C:2]#N
bonds: formed C1-C2
barrier: 11 ± 2 kJ/mol
reaction energy: -36 ± 2 kJ/mol

reactant: N#[C-:3].O=C=[N:2][CH3:1]
product: N#[C:3][CH3:1].[O-]C#[N:2]
bonds: broken C1-N2; formed C1-C3
barrier: 86 ± 2 kJ/mol
reaction energy: -117 ± 2 kJ/mol

reactant: CN=[C:1]=[O:2].[C-:3]#[N:4]
product: C/N=[C:1]1/[O:2][C-:3]=[N:4]1
bonds: formed C1-N4, O2-C3
barrier: 197 ± 2 kJ/mol
reaction energy: 193 ± 2 kJ/mol

reactant: CN=[C:1]=[O:2].N#[C-:3]
product: C[N+]#[C-:1].[N-]=[C:3]=[O:2]
bonds: broken C1-O2; formed O2-C3
barrier: 293 ± 2 kJ/mol
reaction energy: -19 ± 2 kJ/mol

reactant: CC(C)(C)CN=[C:1]=O.N#[C-:2]
product: CC(C)(C)C/N=[C:1](/[O-])[C:2]#N
bonds: formed C1-C2
barrier: 14 ± 3 kJ/mol
reaction energy: -35 ± 3 kJ/mol

reactant: CC(C)(C)[CH2:1][N:2]=C=O.N#[C-:3]
product: CC(C)(C)[CH2:1][C:3]#N.[O-]C#[N:2]
bonds: broken C1-N2; formed C1-C3
barrier: 140 ± 3 kJ/mol
reaction energy: -109 ± 3 kJ/mol

reactant: N#[C-:2].O=[C:1]=NCc1cccs1
product: N#[C:2]/[C:1]([O-])=N\Cc1cccs1
bonds: formed C1-C2
barrier: 9 ± 3 kJ/mol
reaction energy: -43 ± 3 kJ/mol

reactant: N#[C-:2].O=C=N[CH2:1]c1cccs1
product: N#[CH:2].O=[C-]/N=[CH:1]/c1cccs1
bonds: broken C1-H3; formed H3-C2
barrier: 80 ± 3 kJ/mol
reaction energy: 74 ± 3 kJ/mol

reactant: N#[C-:3].O=C=[N:2][CH2:1]c1cccs1
product: N#[C:3][CH2:1]c1cccs1.[O-]C#[N:2]
bonds: broken C1-N2; formed C1-C3
barrier: 117 ± 3 kJ/mol
reaction energy: -100 ± 3 kJ/mol

reactant: N#[C-:2].O=C=NCc1cc[cH:1]s1
product: N#[C:2][CH:1]1[CH-]C=C(CN=C=O)S1
bonds: formed C1-C2
barrier: 143 ± 3 kJ/mol
reaction energy: 96 ± 3 kJ/mol

reactant: N#[C-:2].O=C=NCc1c[cH:1]cs1
product: N#[C:2][CH:1]1C=C(CN=C=O)S[CH-]1
bonds: formed C1-C2
barrier: 171 ± 3 kJ/mol
reaction energy: 152 ± 3 kJ/mol

reactant: COCN=[C:1]=O.N#[C-:2]
product: COC/N=[C:1](/[O-])[C:2]#N
bonds: formed C1-C2
barrier: 5 ± 2 kJ/mol
reaction energy: -47 ± 2 kJ/mol

reactant: CO[CH2:1][N:2]=C=O.N#[C-:3]
product: CO[CH2:1][C:3]#N.[O-]C#[N:2]
bonds: broken C1-N2; formed C1-C3
barrier: 98 ± 3 kJ/mol
reaction energy: -81 ± 2 kJ/mol

reactant: O=C=N[CH2:1][O:2][CH3:3].[C-]#N
product: O=C=N[CH:1]=[O:2].[C-]#N.[CH4:3]
bonds: broken C1-H4, O2-C3; formed C3-H4
barrier: 289 ± 9 kJ/mol
reaction energy: -56 ± 2 kJ/mol

reactant: O=C=[N:2][CH2:1][O:3][CH3:4].[C-]#[N:5]
product: [C-]#[N+:5][CH3:4].[CH2:1]=[O:3].[O-]C#[N:2]
bonds: broken C1-N2, O3-C4; formed C4-N5
barrier: 312 ± 2 kJ/mol
reaction energy: 5 ± 2 kJ/mol

reactant: C[Si](C)(C)[CH2:1]N=C=O.N#C[CH2-:2]
product: C[Si](C)(C)/[CH:1]=N\[C-]=O.N#C[CH3:2]
bonds: broken C1-H3; formed H3-C2
barrier: 54 ± 3 kJ/mol
reaction energy: 18 ± 3 kJ/mol

reactant: C[Si](C)(C)[CH2:1][N:2]=C=O.N#C[CH2-:3]
product: C[Si](C)(C)[CH2:1][CH2:3]C#N.[O-]C#[N:2]
bonds: broken C1-N2; formed C1-C3
barrier: 70 ± 3 kJ/mol
reaction energy: -183 ± 3 kJ/mol

reactant: N#C[CH2-:3].O=C=NC[N+:1](=O)[O-:2]
product: N#C[CH2:3][O-:2].O=C=NC[N:1]=O
bonds: broken N1-O2; formed O2-C3
barrier: 54 ± 3 kJ/mol
reaction energy: -64 ± 3 kJ/mol

reactant: CC(C)(C)CN=[C:1]=O.N#C[CH2-:2]
product: CC(C)(C)C/N=[C:1](\[O-])[CH2:2]C#N
bonds: formed C1-C2
barrier: 35 ± 3 kJ/mol
reaction energy: -133 ± 3 kJ/mol

reactant: CC(C)(C)[CH2:1]N=C=O.N#C[CH2-:2]
product: CC(C)(C)/[CH:1]=N/[C-]=O.N#C[CH3:2]
bonds: broken C1-H3; formed H3-C2
barrier: 70 ± 3 kJ/mol
reaction energy: 51 ± 3 kJ/mol

reactant: CC(C)(C)[CH2:1][N:2]=C=O.N#C[CH2-:3]
product: CC(C)(C)[CH2:1][CH2:3]C#N.[O-]C#[N:2]
bonds: broken C1-N2; formed C1-C3
barrier: 101 ± 3 kJ/mol
reaction energy: -161 ± 3 kJ/mol

reactant: C[Si](C)(C)[CH2:1][N:2]=C=O.[O-]P(O)(O)=[O:3]
product: C[Si](C)(C)[CH2:1][O:3]P(=O)(O)O.[O-]C#[N:2]
bonds: broken C1-N2; formed C1-O3
barrier: 140 ± 4 kJ/mol
reaction energy: 73 ± 4 kJ/mol

reactant: C[Si](C)(C)[CH2:1]N=[C:2]=O.O=[P:3](O)([O-:4])[OH:5]
product: C[Si](C)(C)/[CH:1]=N/[C:2](=O)[OH:4].O=[PH:3](O)[O-:5]
bonds: broken C1-H6, P3-O4, O5-H7; formed C2-O4, H6-P3, O4-H7
barrier: 343 ± 4 kJ/mol
reaction energy: 82 ± 4 kJ/mol

reactant: O=[C:1]=NCC1[CH2:2][O:3]1.[OH-:4]
product: [O-][C:1]1=NCC([CH2:2][OH:4])[O:3]1
bonds: broken C2-O3; formed C1-O3, C2-O4
barrier: 37 ± 2 kJ/mol
reaction energy: -238 ± 2 kJ/mol